Calculated reactions, lowest barriers found (electronic energies, gas phase; reactants and products apart; closed-shell steps only; machine-learned potential)

Reactant: CC(O)(Br)C=N.CN1CCC1=O
Product: CC(O)(Br)[C]N.CN1CCC1=O
Barrier: 68 ± 1 kcal/mol
Reaction energy: 33 ± 1 kcal/mol

---

Reactant: C#CC#CC=S
Product: C1=C=CSC=C=1
Barrier: 51 ± 1 kcal/mol
Reaction energy: 31 ± 1 kcal/mol

Reactant: C#CC#CC=S
Product: c1c[c-][s+]cc#1
Barrier: 95 ± 2 kcal/mol
Reaction energy: 22 ± 1 kcal/mol

---

Reactant: CC(C)(C)C=O.ClP[C@@H]1N[C@H]1Cl
Product: CC(C)(C)[C@@H](O)P(Cl)[C@@H]1N[C@H]1Cl
Barrier: 33 ± 1 kcal/mol
Reaction energy: -18 ± 1 kcal/mol

Reactant: CC(C)(C)C=O.ClP[C@@H]1N[C@H]1Cl
Product: CC(C)(C)COP(Cl)[C@@H]1N[C@H]1Cl
Barrier: 43 ± 1 kcal/mol
Reaction energy: -33 ± 1 kcal/mol